Calculated barriers (gas phase, electronic energies; relative to separate molecules; closed-shell steps only)

product, barrier (kcal/mol)

C[C@]12C=NCC(=N)[C@@]1(F)C2
CC1=CN=CC(=N)C1(C)F	51 ± 1
C=N/C=C(/C)CC(F)=C=N	62 ± 1
C=C1C=NCC(N)=C(F)C1	63 ± 1
CC1=CNCC(=N)C(F)=C1	64 ± 2
CC1=CN=CC(=N)C(F)C1	68 ± 1
C[C@]12C=NC=C(N)[C@@]1(F)C2	71 ± 1
CC12C=NCC(=N)C1=C2.F	83 ± 1
C/N=C\[C@]1(C)C[C@]1(F)C#N	107 ± 2

---

CC=C=CC/C(=C/S)NC
C/C=C1\CC=C(NC)C1S	69 ± 1
C.CC=C=CCC(=N)C=S	70 ± 2

---

N#CN/C=C/O.N#C[C@]12N[C@H]1S2
N#CN[C@H](C=O)C(=N)[C@]12N[C@H]1S2	21 ± 1

---

FOC(=S)N1NO1.S=CCC(S)Cl
O=C(SS[C@H](F)C[C@@H](S)Cl)N1NO1	0 ± 2

---

CCC(Cl)CBr.N=C1CCBS1
N=C1CCB(CCC(Cl)CBr)S1.[H][H]	45 ± 1
CCC(=N)SBCCC(Cl)CBr	51 ± 1
CCC(C)Cl.N=C1CCB(Br)S1	64 ± 1

---

CCN(O)/C(C)=N/C(C)C
C/C=N/C(C)=N/C(C)C.O	70 ± 1
CC#[N+]C(C)C.CC[N-]O	86 ± 2

---

C=C1CC1OCC
C=C(C=O)CCC	58 ± 2
CC1=CC1.CC=O	58 ± 1
C=C=CCOCC	67 ± 1
C=C=C(C)OCC	70 ± 1
C=C.C=C1CC1O	71 ± 1
C=C/C=C/OCC	74 ± 2

---

FSC1=C(Br)C1
C=C(Br)[C]SF	10 ± 1
FC1(Br)CC1=S	55 ± 1

---

C#CC(S)NC.C=C1BNC1
CNC(S)=C=CCC1BNC1	28 ± 1
C=C1CNBC=C1C(S)NC	34 ± 1
C=C1CNBC1/C(S)=C/NC	42 ± 1

---

C=C(Cl)C(C#CN)C(=O)CC
C=C(Cl)/C(C#CN)=C(/O)CC	62 ± 1
C=C(Cl)C=C=CN.CC=C=O	66 ± 1
C#CCl.CCC(=O)C=C=CN	76 ± 1
C=C(Cl)C(C=C=N)C(=O)CC	77 ± 1

---

FOC1=CCC(F)/C1=N/Cl
O=C1/C(=N\Cl)[C@H](F)C[C@@H]1F	18 ± 2

---

CC1=CN1OC#CCO
CC1=NC1OC#CCO	5 ± 1